Computed reactions and their energies (gas phase, no zero-point energy; reactants and products apart; closed-shell steps only; from a machine-learned potential, ±0.5 kcal/mol)

Reactions of OC/C(F)=C1\CS1

| product | reaction energy (kcal/mol) |
|---|---|
| OCC1(F)CC1=S | +10.8 |
| C=C(F)C(=S)CO | -13.1 |
| C=C(F)C1=CS1.O | +30.5 |
| F.OC=C=C1CS1 | +21.4 |
| C=O.F/C=C1/CS1 | +22.1 |

* * *

Reactions of CC1(F)N=C1N.O=CC1=COO1

| product | reaction energy (kcal/mol) |
|---|---|
| C[C@@]1(F)N=C1N[C@@H](O)C1=COO1 | -10.5 |

* * *

Reactions of CCC#CO.CN=C=CN=O

| product | reaction energy (kcal/mol) |
|---|---|
| CCC(=C=O)ONC=C=NC | -33.0 |
| CCC(=C=O)/C(CN=O)=N\C | -57.8 |